Computed reactions, easiest found (gas phase, no zero-point energy)

N#CC1=NNS1

| product | reaction energy (eV) | barrier (eV) |
|---|---|---|
| N#CC(=S)N=N | 0.00 ± 0.02 | 1.03 ± 0.09 |
| N#CC#[N+]N[S-] | 1.78 ± 0.09 | 1.91 ± 0.09 |
| N#C[C-]1[NH+]2N=S12 | 0.28 ± 0.02 | 2.06 ± 0.02 |